Calculated relative energies of isomers, kcal/mol (gas phase, no zero-point energy; best shapes found; ±0.7 kcal/mol)

C1=C2CPC2=NCC1 < C=NC1=PC/C1=C\C < C=CC1=C(N=C)PC1 < C1N=C2PC[C@@]23C[C@@H]13 < C=C[C@@]12CP1[C@H]2N=C < C=CC(=C)C(=P)N=C < C=C=C1CP/C1=N/C
0.0, 10.0, 12.8, 16.5, 18.9, 21.4, 30.2

C=NC(=C=C=C(C)C)C(=C)F < C=NC1=C(F)CC1=C=C(C)C < CC1(C)C#CCC(F)=C=NC1 < C=NC1=C(C=C(C)C)C=C1F < CC(C)=C=C1CC2(F)CN=C12
0.0, 1.5, 8.6, 17.2, 32.9

BCC/C(=N/C)SN < BCC/C(=N\C)SN < BC/C=C(\CN)SN < BCCC1(SN)CN1
0.0, 0.3, 2.4, 13.4

N[C@@](S)(Br)[C@@H](F)[C@]1(O)CS1 < NC(S)(Br)/C(F)=C(\O)CS < C=C(O)[C@@](F)(S)[C@](N)(S)Br
0.0, 4.7, 6.3

O=CC(F)(F)CCC(=O)O < O=C1OC(O)CCC1(F)F < O=CCCC(F)(F)C(=O)O < CCC(F)(F)C(=O)OC=O < O=C(O)C(F)(F)C/C=C/O
0.0, 0.6, 3.2, 6.0, 11.6

C/C=N/C(Br)=C(/O)C(=O)CC < CC/N=C(\Br)C(=O)C(=O)CC < C/C=C(/O)C(=O)/C(Br)=N/CC < C/C=C1\OC(Br)(NCC)C1=O < C/C=C1/OC(Br)(NCC)C1=O
0.0, 2.1, 8.0, 19.4, 19.7